Isomers by computed energy, kJ/mol (gas phase, electronic energies; best shapes found; ±2 kJ/mol)

isomer,energy
CC(=C=CC=O)CCF,0
C=C(C#CCO)CCF,63
CC(=C=C=CO)CCF,77
C[C@@]1(C#CCO)C[C@@H]1F,104

isomer,energy
COCCC(=O)S,0
COCOC(C)=S,29
C=C(S)OCOC,100

isomer,energy
N/C(=C/C=S)CO,0
N=C(/C=C/S)CO,16
NC1(/C=C\S)CO1,83
NC(=C=CS)CO,101
[NH3+]C(=C=C[S-])CO,215

isomer,energy
F[C@@H]1O[C@H](Br)[C@@H]2CCOCN12,0
OC(F)N1COCCC=C1Br,7
OCN1/C(=C\Br)CCOC1F,12
OC(F)N1COCC/C1=C/Br,13